Calculated reactions, lowest barriers found (electronic energies, gas phase; reactants and products apart; closed-shell steps only; machine-learned potential)

CCOC(=O)OC.N
→ CCOC(N)(O)OC: Ea = 46.8 ± 0.6 kcal/mol; ΔE 8.8 ± 0.6 kcal/mol  (addition)

COC(=O)OCC1CC1.N
→ COC(N)=O.OCC1CC1: Ea = 44.9 ± 0.7 kcal/mol; ΔE 0.3 ± 0.7 kcal/mol
→ CO.NC(=O)OCC1CC1: Ea = 46.8 ± 0.7 kcal/mol; ΔE 0.7 ± 0.7 kcal/mol
→ COC(N)(O)OCC1CC1: Ea = 48.6 ± 0.7 kcal/mol; ΔE 8.1 ± 0.7 kcal/mol  (addition)
→ CN.O=C(O)OCC1CC1: Ea = 66.5 ± 0.7 kcal/mol; ΔE 0.1 ± 0.7 kcal/mol

COC(=O)OCc1cccs1.N
→ COC(N)(O)OCc1cccs1: Ea = 48.5 ± 0.8 kcal/mol; ΔE 8.8 ± 0.8 kcal/mol  (addition)

COC(=O)OCc1ccc(F)cc1.N
→ COC(N)(O)OCc1ccc(F)cc1: Ea = 48.0 ± 1.0 kcal/mol; ΔE 9.1 ± 1.0 kcal/mol  (addition)
→ COC(=O)OC[C@@]1(N)C=C[C@@H](F)C=C1: Ea = 63.5 ± 1.0 kcal/mol; ΔE 21.6 ± 1.0 kcal/mol  (addition)
→ COC(=O)OCC1=CC=C(F)CC1N: Ea = 67.1 ± 1.0 kcal/mol; ΔE 16.4 ± 1.0 kcal/mol  (addition)

COC(=O)OCC#N.N
→ COC(N)(O)OCC#N: Ea = 42.1 ± 0.6 kcal/mol; ΔE 6.3 ± 0.6 kcal/mol  (addition)
→ COC(=O)OCC(=N)N: Ea = 51.1 ± 0.6 kcal/mol; ΔE -14.2 ± 0.6 kcal/mol  (addition)
→ COC1(N)OCC(=N)O1: Ea = 64.2 ± 0.6 kcal/mol; ΔE 0.3 ± 0.6 kcal/mol
→ COC1(O)N=C(N)CO1: Ea = 69.1 ± 0.7 kcal/mol; ΔE -5.9 ± 0.6 kcal/mol

COC(=O)OCF.Nc1ccccc1
→ CO[C@](O)(OCF)[C@H]1C=CC=CC1=N: Ea = 43.9 ± 1.0 kcal/mol; ΔE 27.5 ± 1.0 kcal/mol  (addition)
→ NC1=CCC=CC1COC(=O)OCF: Ea = 76.1 ± 1.0 kcal/mol; ΔE 9.6 ± 1.0 kcal/mol  (addition)

COC(=O)OCCF.FB(F)F
→ COB(F)F.O=C(F)OCCF: Ea = 39.5 ± 0.9 kcal/mol; ΔE 21.6 ± 0.8 kcal/mol

COC(=O)OCc1ccc(C#N)cc1.FB(F)F
→ CF.N#Cc1ccc(COC(=O)OB(F)F)cc1: Ea = 56.3 ± 1.3 kcal/mol; ΔE 15.0 ± 1.3 kcal/mol

CCCOC(=O)OC.FB(F)F
→ CCCOC(=O)F.COB(F)F: Ea = 37.3 ± 0.9 kcal/mol; ΔE 20.8 ± 0.8 kcal/mol
→ C=[O+][B-](F)(F)F.CCC(=O)OC: Ea = 77.4 ± 0.8 kcal/mol; ΔE 15.0 ± 0.8 kcal/mol

COC(=O)OCN(C)C.FB(F)F
→ CF.CN(C)COC(=O)OB(F)F: Ea = 54.4 ± 0.9 kcal/mol; ΔE 17.1 ± 0.9 kcal/mol

COC(=O)OCO.FB(F)F
→ C=O.COC(=[OH+])O[B-](F)(F)F: Ea = 58.2 ± 0.8 kcal/mol; ΔE 6.2 ± 0.8 kcal/mol

CCOC(=O)OC.FB(F)F
→ CCOC(=O)F.COB(F)F: Ea = 37.4 ± 0.8 kcal/mol; ΔE 20.8 ± 0.8 kcal/mol
→ CCOB(F)F.COC(=O)F: Ea = 37.9 ± 0.8 kcal/mol; ΔE 20.6 ± 0.8 kcal/mol
→ CCOC(=O)OB(F)F.CF: Ea = 55.1 ± 0.8 kcal/mol; ΔE 14.7 ± 0.8 kcal/mol